Calculated reactions, lowest barriers found (gas phase, no zero-point energy; products apart; from a machine-learned potential)

reaction, barrier, reaction energy (kJ/mol)
CN1C=C2NC2(C)CO1 >> C/N=C\C1=[NH+]C1(C)C[O-]  123 ± 9  +88 ± 9
CN1C=C2NC2(C)CO1 >> CC1=[NH+][C-]=CN(C)OC1  126 ± 3  +59 ± 3
CN1C=C2NC2(C)CO1 >> C/N=C\C(=N)C1(C)CO1  154 ± 3  -214 ± 3
CN1C=C2NC2(C)CO1 >> CN1OC[C@]2(C)[C@@H]3[C@H]1N32  212 ± 3  -54 ± 3
CN1C=C2NC2(C)CO1 >> CN1C=C2[NH2+]C2(C)[CH-]O1  261 ± 3  +220 ± 3
CP/C(C)=C(/C)CN >> C[C@H]1P(C)[C@]1(C)CN  215 ± 9  -9 ± 2
CP/C(C)=C(/C)CN >> C.CC(=P)/C(C)=C/N  293 ± 2  +58 ± 2
CP/C(C)=C(/C)CN >> CP[C@H](C)[C@]1(C)CN1  311 ± 2  +38 ± 2
CP/C(C)=C(/C)CN >> CP/C(C)=C(/C)C=N.[H][H]  453 ± 2  +110 ± 2
BCC(=C)/C(C)=C(\C)[SiH3] >> C/C([SiH3])=C(/C)C1(C)BC1  100 ± 3  +50 ± 3
BCC(=C)/C(C)=C(\C)[SiH3] >> C=C(BC)/C(C)=C(\C)[SiH3]  219 ± 3  -57 ± 3
BCC(=C)/C(C)=C(\C)[SiH3] >> B/C=C1/C[C@]1(C)[C@@H](C)[SiH3]  256 ± 9  +57 ± 3
BCC(=C)/C(C)=C(\C)[SiH3] >> BCC(=C)[C@]1(C)[SiH2][C@H]1C  326 ± 3  +43 ± 3
BCC(=C)/C(C)=C(\C)[SiH3] >> BCC1CCC([SiH3])=C1C  339 ± 3  -69 ± 3
CC1=N[C@H](C)O[C@@H](S)N(C)C1 >> CC1=NC(C)OC([S-])[NH+](C)C1  109 ± 3  +56 ± 3
CC1=N[C@H](C)O[C@@H](S)N(C)C1 >> C/C(CN(C)C=S)=N/C(C)O  182 ± 3  -23 ± 3
CC1=N[C@H](C)O[C@@H](S)N(C)C1 >> C/C=N/C(C)CN(C)C(=O)S  223 ± 3  -77 ± 3
CC1=N[C@H](C)O[C@@H](S)N(C)C1 >> C[C]/N=C(/C)CN(C)C(O)S  238 ± 3  +164 ± 3
CC1=N[C@H](C)O[C@@H](S)N(C)C1 >> C[C@H]1N[C@]2(C)CN(C)[C@]2(S)O1  287 ± 9  -9 ± 3